Lowest calculated barriers found (gas phase, no zero-point energy; products apart; machine-learned potential, ±3 kJ/mol)

product, barrier, reaction energy (kJ/mol)

CC(=O)N/C=C/CC=O
C/C(O)=N\C=C\CC=O	188	51
CC(=O)/N=C/CCC=O	313	29
CC(=O)/N=C\CCC=O	337	37
C=C=O.N=CCCC=O	353	157
C.O=C=N/C=C/CC=O	362	72